[1,5] shift of a group, calculated barrier and reaction energy (gas phase, electronic energies; closed-shell steps only)

barrier, reaction energy in eV
C[Si](C)(C)O/C=C\C(=O)O → C[Si](C)(C)O/C(O)=C\C=O: 0.77 ± 0.03, 0.46 ± 0.03
C\C=N/C=N\C(CC)=C1\CN1 → C=C1NC(/N=C\C)N=C1CC: 1.43 ± 0.09, -1.94 ± 0.03
C=CC1=C(CBr)C1NO → C=C1/C(=C\CBr)C1NO: 1.44 ± 0.03, 0.10 ± 0.03
C=CC(C)=C=C(C)Br → CC#C/C(C)=C\CBr: 1.45 ± 0.03, -0.12 ± 0.02
C#C/C(C)=C\N(CBr)[SiH2]C → C[SiH2]C=C=C(C)/C=N/CBr: 1.63 ± 0.03, 0.28 ± 0.03
O=C=C=NC(=O)N1CC1 → C=[N+]1CC(=C=O)N=C1[O-]: 1.64 ± 0.03, -1.22 ± 0.03
Cc1nc(=N)n(O)[nH]1 → CC(=N)/N=C1/NN1O: 2.66 ± 0.03, 1.75 ± 0.02
C=CC1=C(C(C)N)C1 → CC/C=C1/C/C1=C\N: 2.97 ± 0.02, -0.23 ± 0.02
C=C(C)/C=C(\C)C(C)O → C/C=C(C)/C=C(/C)CO: 3.47 ± 0.09, 0.13 ± 0.02
CS/N=C(/F)C(=O)O → CO/C(O)=C(/F)N=S: 3.60 ± 0.09, 1.95 ± 0.09